Computed reactions, easiest found (electronic energies, gas phase; products apart)

C=C(CO)/C(N)=C(\F)CN
* C=C(F)C(=N)C(=C)CO.N, barrier 1.76 ± 0.03 eV   energy change 0.39 ± 0.03 eV
* C=C=C(N)C(F)CN.C=O, barrier 2.19 ± 0.03 eV   energy change 1.41 ± 0.03 eV
* C=C(CO)C(=N)C(F)CN, barrier 2.86 ± 0.03 eV   energy change -0.31 ± 0.03 eV
* C[C@@]1(CO)C(=N)[C@@]1(F)CN, barrier 2.87 ± 0.09 eV   energy change 0.79 ± 0.03 eV
* C=C1CO[C@@](F)(CN)[C@@H]1N, barrier 2.90 ± 0.03 eV   energy change -0.82 ± 0.03 eV

C=C(OCN)C(N)F
* C=N.CC(=O)C(N)F, barrier 1.69 ± 0.03 eV   energy change 0.34 ± 0.02 eV
* C=C(C=N)OCN.F, barrier 1.83 ± 0.03 eV   energy change 0.64 ± 0.02 eV
* C=C(O)C(N)F.C=N, barrier 2.06 ± 0.03 eV   energy change 0.74 ± 0.02 eV
* C=N.CC(=O)C=N.F, barrier 2.73 ± 0.02 eV   energy change 0.95 ± 0.02 eV

CCCOC/C(C)=C(/C)Br
* C=C(C)C(C)Br.CCC=O, barrier 2.13 ± 0.03 eV   energy change 0.07 ± 0.03 eV
* C/C(Br)=C(\C)C=O.CCC, barrier 3.75 ± 0.03 eV   energy change 0.04 ± 0.03 eV